Calculated reactions, lowest barriers found (gas phase, electronic energies; products apart, ions in contact; closed-shell steps only; ±2 kJ/mol)

Reactions of NCC(N)C#CC=O

| product | barrier (kJ/mol) | reaction energy (kJ/mol) |
|---|---|---|
| C=C(N)C#CC=O.N | 259 | 40 |
| NCC1NC1=C=CO | 265 | 114 |
| N[C@H]1C(=C=CO)[C@H]1N | 326 | 106 |
| C#CC(N)CN.[C-]#[O+] | 359 | 4 |
| NCC1N/C1=C/C=O | 371 | -1 |

Reactions of CC(=O)[S+]=C=NCC(N)=O

| product | barrier (kJ/mol) | reaction energy (kJ/mol) |
|---|---|---|
| C=N/C=[S+]/C(C)=O.N=C=O | 190 | 46 |
| CN=C=[S+]C(C)=O.N=C=O | 219 | 21 |
| CC(=[OH+])[S+]=C=N/C=C(\N)[O-] | 236 | 171 |

Reactions of C=C=C(N)/C(O)=C\S

| product | barrier (kJ/mol) | reaction energy (kJ/mol) |
|---|---|---|
| C=C/C(N)=C(/O)C=S | 45 | -138 |